Calculated reaction path (gas phase, no zero-point energy; from a machine-learned potential, ±1.5 kJ/mol)

C#CC1(O)CCC=C1C → C=C1[C@@]2(C)C=CC[C@@]12O

Reactant (Å):
C 1.52 0.99 2.20
C 0.85 0.32 1.46
C 0.03 -0.52 0.56
O -0.85 -1.33 1.32
C 0.91 -1.34 -0.41
C 0.99 -0.50 -1.70
C -0.24 0.36 -1.60
C -0.78 0.36 -0.38
C -1.95 1.13 0.13
H 2.11 1.58 2.85
H -0.38 -1.61 2.12
H 1.88 -1.59 0.01
H 0.36 -2.26 -0.61
H 1.89 0.12 -1.71
H 1.01 -1.12 -2.59
H -0.62 0.95 -2.43
H -2.71 0.46 0.53
H -1.64 1.80 0.93
H -2.38 1.73 -0.67

Transition state (Å), 203 kJ/mol above it:
C 1.80 0.84 0.88
C 0.79 0.27 1.43
C -0.14 -0.65 0.63
O -0.95 -1.48 1.43
C 0.80 -1.40 -0.35
C 1.04 -0.33 -1.38
C -0.17 0.41 -1.45
C -0.89 0.23 -0.30
C -2.10 0.96 0.16
H 2.63 1.45 1.19
H -0.62 -1.42 2.32
H 1.69 -1.81 0.12
H 0.20 -2.20 -0.79
H 1.79 0.55 -0.35
H 1.74 -0.44 -2.20
H -0.42 1.12 -2.22
H -2.88 0.26 0.46
H -1.84 1.56 1.03
H -2.49 1.62 -0.62

Product (Å), at +25 kJ/mol:
C 1.35 1.54 1.27
C 0.62 0.65 0.62
C 0.14 -0.73 0.58
O -0.52 -1.28 1.68
C 0.80 -1.74 -0.34
C 0.66 -1.13 -1.71
C -0.05 0.01 -1.69
C -0.49 0.38 -0.31
C -1.85 0.97 -0.08
H 2.04 1.24 2.05
H -0.29 -0.76 2.45
H 1.84 -1.91 -0.07
H 0.27 -2.69 -0.27
H 1.29 2.60 1.03
H 1.09 -1.57 -2.60
H -0.27 0.62 -2.55
H -2.61 0.40 -0.61
H -2.10 0.95 0.98
H -1.90 2.00 -0.41

Changing bonds at start, saddle and product (Å; atoms numbered as listed): C6–H14 1.09, 1.55, 4.67; C1–H14 4.02, 1.26, 1.08; C2–C8 2.45, 2.40, 1.48


C#CCCC(O)COC → C#CC/C=C/COC.O (loss of water)

Reactant (Å):
C 0.17 -0.96 -0.29
C 0.64 0.21 0.55
O 1.25 -1.63 -0.92
C -0.85 -0.55 -1.33
O -1.99 -0.05 -0.68
C -2.98 0.36 -1.60
C 1.57 -0.22 1.69
C 2.12 0.92 2.41
C 2.57 1.89 2.98
H -0.29 -1.71 0.36
H -0.23 0.74 0.95
H 1.17 0.92 -0.10
H 1.73 -0.98 -1.45
H -0.42 0.22 -1.98
H -1.10 -1.42 -1.95
H -2.61 1.16 -2.24
H -3.29 -0.48 -2.24
H -3.83 0.72 -1.03
H 1.01 -0.85 2.39
H 2.38 -0.83 1.29
H 2.96 2.73 3.48

Transition state (Å), 309 kJ/mol above it:
C 0.16 -0.73 -0.20
C 0.65 0.30 0.62
O 1.77 -0.78 -1.24
C -0.86 -0.45 -1.26
O -2.11 -0.43 -0.61
C -3.16 -0.19 -1.53
C 1.17 -0.02 2.01
C 2.07 1.02 2.52
C 2.79 1.90 2.92
H 0.25 -1.77 0.11
H 0.19 1.27 0.49
H 1.62 0.13 -0.35
H 1.75 -0.54 -2.18
H -0.65 0.52 -1.72
H -0.84 -1.22 -2.04
H -3.03 0.78 -2.02
H -3.20 -0.97 -2.29
H -4.08 -0.18 -0.96
H 0.35 -0.13 2.72
H 1.71 -0.97 2.00
H 3.43 2.66 3.28

Product (Å), at +44 kJ/mol:
C -0.39 -0.47 0.41
C 0.11 0.52 1.13
O 2.09 0.06 -1.65
C -1.21 -0.27 -0.82
O -2.42 -0.98 -0.68
C -3.20 -0.90 -1.86
C 0.99 0.32 2.33
C 2.34 0.86 2.09
C 3.43 1.31 1.85
H -0.20 -1.50 0.70
H -0.09 1.55 0.84
H 1.76 0.17 -0.76
H 3.03 0.22 -1.57
H -1.39 0.79 -0.99
H -0.66 -0.65 -1.69
H -3.45 0.14 -2.10
H -2.66 -1.33 -2.71
H -4.11 -1.45 -1.68
H 0.57 0.82 3.20
H 1.06 -0.74 2.57
H 4.39 1.72 1.66

Changing bonds at start, saddle and product (Å; atoms numbered as listed): C1–O3 1.42, 1.92, 3.27; C2–H12 1.09, 1.38, 2.53; O3–H12 2.68, 1.29, 0.96


CC/C(C)=C(/O)[SiH2]C → CCC(C)C(=O)[SiH2]C ([1,3] hydrogen shift)

Reactant (Å):
C -1.27 -1.68 1.47
C -0.93 -0.19 1.44
C 0.44 0.10 0.90
C 1.57 -0.18 1.85
C 0.61 0.55 -0.35
O 1.84 0.83 -0.91
Si -0.78 0.85 -1.59
C -0.05 1.01 -3.29
H -1.25 -2.09 0.46
H -2.26 -1.85 1.89
H -0.55 -2.23 2.08
H -1.69 0.34 0.85
H -1.00 0.22 2.45
H 2.57 -0.04 1.43
H 1.50 0.48 2.73
H 1.53 -1.20 2.22
H 2.53 0.69 -0.25
H -1.54 2.06 -1.22
H -1.72 -0.29 -1.54
H 0.49 0.10 -3.56
H -0.83 1.18 -4.03
H 0.65 1.84 -3.34

Transition state (Å), 274 kJ/mol above it:
C -1.37 -1.12 1.83
C -0.78 0.28 1.68
C 0.55 0.35 0.96
C 1.60 -0.67 1.41
C 0.57 0.70 -0.42
O 1.66 1.34 -0.71
Si -0.74 0.52 -1.79
C 0.12 0.60 -3.44
H -1.47 -1.61 0.86
H -2.36 -1.08 2.29
H -0.74 -1.75 2.46
H -1.50 0.92 1.17
H -0.65 0.72 2.68
H 2.52 -0.58 0.85
H 1.84 -0.51 2.47
H 1.23 -1.69 1.30
H 1.62 1.34 0.59
H -1.69 1.64 -1.61
H -1.47 -0.75 -1.60
H 0.78 -0.26 -3.56
H -0.60 0.59 -4.25
H 0.72 1.50 -3.50

Product (Å), at -24 kJ/mol:
C -0.93 -1.62 1.46
C -0.77 -0.11 1.56
C 0.54 0.42 0.97
C 1.78 -0.12 1.66
C 0.57 0.16 -0.53
O 1.48 -0.46 -1.06
Si -0.85 0.78 -1.67
C -0.14 1.07 -3.36
H -0.91 -1.96 0.42
H -1.87 -1.94 1.89
H -0.13 -2.14 1.98
H -1.61 0.38 1.06
H -0.82 0.20 2.60
H 2.68 0.37 1.29
H 1.72 0.06 2.74
H 1.90 -1.18 1.49
H 0.51 1.51 1.07
H -1.47 2.00 -1.10
H -1.89 -0.28 -1.69
H 0.45 0.20 -3.65
H -0.92 1.22 -4.10
H 0.52 1.94 -3.36

Changing bonds at start, saddle and product (Å; atoms numbered as listed): O6–H17 0.96, 1.29, 3.06; C3–H17 2.45, 1.50, 1.10